Calculated reactions (gas phase, no zero-point energy; relative to separate molecules; machine-learned potential, ±0.02 eV)

reaction, barrier (eV)
CCN=C=S.NO>>CC/N=C(/S)NO,1.42
CCN=C=S.NO>>CC/N=C(/S)ON,1.70